Isomers by computed energy, kcal/mol (electronic energies, gas phase; best shapes found; ±0.8 kcal/mol)

isomer,energy
COC(=O)CC(C)P(C)(C)=O,0
CO/C(O)=C/C(C)P(C)(C)=O,24
COC1=CC(C)P(C)(C)(O)O1,35
C=P(C)(O)C(C)CC(=O)OC,37
C=P1(C)OC(O)(OC)CC1C,45
COC1(O)CC(C)=P(C)(C)O1,57